Calculated reactions, lowest barriers found (gas phase, no zero-point energy; products apart; closed-shell steps only; from a machine-learned potential)

reactant: CO[C]CC(N)=O
product: NC(=O)CC1CO1
barrier: 35.4 ± 0.5 kcal/mol
reaction energy: -43.4 ± 0.5 kcal/mol

reactant: CO[C]CC(N)=O
product: CO[C]CC(=N)O
barrier: 47.8 ± 0.5 kcal/mol
reaction energy: 13.3 ± 0.5 kcal/mol

reactant: CO[C]CC(N)=O
product: CO[C]/C=C(\N)O
barrier: 50.7 ± 0.5 kcal/mol
reaction energy: 0.3 ± 0.5 kcal/mol

* * *

reactant: CO[C]CCC(=O)O
product: O=C(O)CCC1CO1
barrier: 34.2 ± 0.3 kcal/mol
reaction energy: -44.7 ± 0.3 kcal/mol

reactant: CO[C]CCC(=O)O
product: CO[C]CCO.[C-]#[O+]
barrier: 111.8 ± 0.3 kcal/mol
reaction energy: 26.1 ± 0.3 kcal/mol

* * *

reactant: CO[C]CC1CC1
product: C=C(C)C[C]OC
barrier: 68.7 ± 2.0 kcal/mol
reaction energy: -9.4 ± 0.3 kcal/mol

* * *

reactant: CO[C]CC(=O)O
product: CO/C=C\C(=O)O
barrier: 28.6 ± 0.3 kcal/mol
reaction energy: -49.6 ± 0.3 kcal/mol

reactant: CO[C]CC(=O)O
product: O=C(O)CC1CO1
barrier: 31.2 ± 0.3 kcal/mol
reaction energy: -46.2 ± 0.3 kcal/mol

reactant: CO[C]CC(=O)O
product: CO[C]C=C(O)O
barrier: 62.6 ± 0.3 kcal/mol
reaction energy: 20.6 ± 0.3 kcal/mol

reactant: CO[C]CC(=O)O
product: OC1(O)C[C]OC1
barrier: 77.2 ± 0.3 kcal/mol
reaction energy: -1.3 ± 0.3 kcal/mol